Calculated reaction path (electronic energies, gas phase; ±0.6 kcal/mol)

C#CC(C)(N)OC=S → C#CC(C)=N.O=CS

15
reactant, positions in Å
C -1.7 0.7 -1.7
C -0.8 0.3 -1.0
C 0.2 -0.3 -0.1
C 0.2 -1.8 -0.2
N 1.5 0.2 -0.5
O -0.1 0.0 1.3
C -0.2 1.3 1.7
S 0.1 2.7 1.0
H -2.5 1.0 -2.3
H 1.0 -2.2 0.5
H -0.8 -2.1 0.2
H 0.3 -2.1 -1.2
H 1.6 1.2 -0.5
H 2.2 -0.2 0.1
H -0.4 1.3 2.8

15
transition state, 13.9 kcal/mol above the reactant
C -1.7 0.6 -1.8
C -0.7 0.2 -1.2
C 0.4 -0.4 -0.6
C 0.4 -1.9 -0.3
N 1.5 0.4 -0.4
O -0.6 0.1 1.5
C -0.4 1.3 1.9
S 0.3 2.6 1.1
H -2.5 1.0 -2.3
H 1.3 -2.2 0.2
H -0.4 -2.1 0.3
H 0.3 -2.4 -1.3
H 1.2 1.4 -0.2
H 2.2 -0.1 0.1
H -0.8 1.5 2.9

15
product, +3.5 kcal/mol relative to the reactant
C -1.5 0.6 -1.9
C -0.5 0.1 -1.4
C 0.6 -0.5 -0.8
C 0.5 -2.0 -0.4
N 1.7 0.2 -0.6
O -0.6 0.2 1.9
C -0.7 1.4 2.1
S 0.2 2.7 1.3
H -2.3 1.0 -2.3
H 1.4 -2.4 -0.0
H -0.3 -2.1 0.3
H 0.2 -2.5 -1.3
H 0.9 1.9 0.5
H 2.4 -0.4 -0.1
H -1.4 1.8 2.9

Bond lengths, start to saddle to product (Å; atoms in order): C3–O6 1.49, 2.36, 3.05; N5–H13 1.01, 1.07, 2.12; S8–H13 2.56, 2.02, 1.35